Calculated reactions, lowest barriers found (gas phase, electronic energies; reactants and products apart; closed-shell steps only)

# C=C(C)CC(=O)F.CO

| product | barrier (kcal/mol) | reaction energy (kcal/mol) | kind |
|---|---|---|---|
| C=C(C)CC(=O)OC.F | 27.5 ± 0.6 | -9.9 ± 0.6 |  |
| COC(C)(C)CC(=O)F | 52.1 ± 0.6 | -17.6 ± 0.6 | addition |
| COCC(C)CC(=O)F | 58.6 ± 0.6 | -16.2 ± 0.6 | addition |

* * *

# O=C(F)C#CC1=CC1

| product | barrier (kcal/mol) | reaction energy (kcal/mol) | kind |
|---|---|---|---|
| CC#CC#CC(=O)F | 49.0 ± 0.6 | -25.0 ± 0.6 |  |
| O=C1C(F)=C1C1=CC1 | 58.5 ± 0.6 | 25.9 ± 0.6 |  |
| FC1=C=C=C2CC2O1 | 65.6 ± 0.6 | 56.5 ± 0.6 | ring closure (ring of 6) |
| O=C(F)C1=C=C=CC1 | 67.6 ± 0.6 | 21.2 ± 0.6 | [1,3] shift of a group |
| O=C=C=C=C1CC1F | 70.2 ± 0.6 | 5.5 ± 0.6 | [1,5] shift of a group |
| OC(F)=C=C1C2=CC12 | 77.7 ± 0.6 | 53.4 ± 0.6 |  |
| O=C(F)C=C=C1C=C1 | 79.6 ± 0.6 | -0.7 ± 0.6 | [1,5] hydrogen shift |

* * *

# Br.O=C(F)CCF

| product | barrier (kcal/mol) | reaction energy (kcal/mol) | kind |
|---|---|---|---|
| F.O=C(Br)CCF | 26.4 ± 0.5 | 2.3 ± 0.5 |  |
| OC(F)(Br)CCF | 29.4 ± 0.5 | -0.3 ± 0.5 | addition |

* * *

# C#N.O=C(O)CC(=O)F

| product | barrier (kcal/mol) | reaction energy (kcal/mol) | kind |
|---|---|---|---|
| N=COC(=O)CC(=O)F | 22.6 ± 0.6 | -3.0 ± 0.6 | addition |
| N=CO/C(O)=C\C(=O)F | 39.1 ± 0.6 | 9.1 ± 0.6 | addition |
| N=CO/C(F)=C\C(=O)O | 39.5 ± 0.6 | 13.2 ± 0.6 | addition |

* * *

# C#CCC(=O)F.NN

| product | barrier (kcal/mol) | reaction energy (kcal/mol) | kind |
|---|---|---|---|
| C#CCC(=O)NN.F | 19.0 ± 0.6 | -15.9 ± 0.6 |  |
| C#CCC(O)(F)NN | 25.6 ± 0.6 | -12.2 ± 0.6 | addition |

* * *

# C=C/C=C/OC.CC(=O)CC(=O)F

| product | barrier (kcal/mol) | reaction energy (kcal/mol) | kind |
|---|---|---|---|
| C=C=C[C@H](OC)[C@@](C)(O)CC(=O)F | 49.7 ± 0.9 | 2.2 ± 0.9 | addition |

* * *

# C=CC(=C)OC.O=C(F)CC1CCC1

| product | barrier (kcal/mol) | reaction energy (kcal/mol) | kind |
|---|---|---|---|
| COC1=CCOC(F)(CC2CCC2)C1 | 31.6 ± 1.0 | -15.2 ± 1.0 | [4+2] cycloaddition |
| COC1=CCC(F)(CC2CCC2)OC1 | 39.6 ± 1.0 | -11.6 ± 1.0 | [4+2] cycloaddition |

* * *

# FB(F)F.O=C(F)CCl

| product | barrier (kcal/mol) | reaction energy (kcal/mol) | kind |
|---|---|---|---|
| FB(F)OC(F)(F)CCl | 23.1 ± 0.7 | 1.5 ± 0.6 |  |
| F.O=C(F)C(Cl)B(F)F | 69.0 ± 0.6 | 34.4 ± 0.6 |  |
| FB(F)Cl.O=C(F)CF | 70.4 ± 0.7 | 21.0 ± 0.6 |  |

* * *

# OC(Cl)c1ccc(C(F)(F)F)cc1

| product | barrier (kcal/mol) | reaction energy (kcal/mol) | kind |
|---|---|---|---|
| Cl.O=Cc1ccc(C(F)(F)F)cc1 | 29.3 ± 0.9 | 7.3 ± 0.9 | loss of hydrogen chloride |
| O=CC1(Cl)C=CC(C(F)(F)F)=CC1 | 68.4 ± 1.0 | 25.3 ± 0.9 |  |
| FC(F)(F)c1ccccc1.O=CCl | 87.6 ± 0.9 | 11.2 ± 0.9 |  |

* * *

# O=C(F)CCCl

| product | barrier (kcal/mol) | reaction energy (kcal/mol) | kind |
|---|---|---|---|
| F.O=C=CCCl | 61.9 ± 0.4 | 31.9 ± 0.4 | loss of hydrogen fluoride |
| C=CC(=O)F.Cl | 61.9 ± 0.4 | 17.7 ± 0.4 | loss of hydrogen chloride |
| C=C.O=C(F)Cl | 74.2 ± 0.4 | 31.8 ± 0.4 | loss of ethylene |
| O/C(F)=C/CCl | 77.5 ± 0.4 | 23.5 ± 0.4 | [1,3] hydrogen shift |
| O/C(F)=C\CCl | 79.7 ± 0.4 | 22.5 ± 0.4 | [1,3] hydrogen shift |
| C=CCl.O[C]F | 93.8 ± 0.4 | 75.8 ± 0.4 |  |
| FCCCl.[C-]#[O+] | 95.8 ± 0.4 | 20.6 ± 0.4 | loss of carbon monoxide |

* * *

# C=N[C@]1(C)CCCO[C@@H]1C

| product | barrier (kcal/mol) | reaction energy (kcal/mol) | kind |
|---|---|---|---|
| C=CC(C)(CCCO)N=C | 72.2 ± 0.7 | 17.0 ± 0.7 |  |
| C=COCCC[C-](C)[NH+]=C | 77.5 ± 0.7 | 48.7 ± 0.7 |  |
| C=CC[C@@](C)(N=C)[C@@H](C)O | 82.9 ± 0.7 | 13.5 ± 0.7 |  |
| C=NC(C)(CC)CCC=O | 91.8 ± 2.1 | 2.7 ± 0.7 |  |
| C[C@H]1OC[C@H]2CN[C@]1(C)C2 | 105.0 ± 0.7 | -13.7 ± 0.7 |  |

* * *

# C=P.O=C(F)CO

| product | barrier (kcal/mol) | reaction energy (kcal/mol) | kind |
|---|---|---|---|
| CPO/C(F)=C/O | 28.3 ± 0.5 | -10.4 ± 0.5 | addition |
| CPOCC(=O)F | 31.2 ± 0.5 | -32.6 ± 0.5 | addition |
| OCC1(F)CPO1 | 38.1 ± 0.5 | -20.0 ± 0.5 | [2+2] cycloaddition |
| O/C=C(\F)OCP | 38.5 ± 0.5 | 10.8 ± 0.5 | addition |
| O=C(CO)PCF | 42.9 ± 0.5 | -8.9 ± 0.5 |  |
| O=C(F)COCP | 44.5 ± 0.5 | -11.8 ± 0.5 | addition |
| C=POC(F)CO | 44.7 ± 0.5 | -17.8 ± 0.5 | addition |
| C=PF.O=CCO | 45.8 ± 0.5 | -11.6 ± 0.5 |  |